Calculated barriers (electronic energies, gas phase; relative to separate molecules; closed-shell steps only)

{
  "reactant": "C=COCC(=C)CC(C)=O",
  "reactions_kj_mol": [
    {
      "product": "C=C(CCC=O)CC(C)=O",
      "barrier": 133,
      "error": 2,
      "type": "[3,3] sigmatropic shift"
    },
    {
      "product": "C=C(C)CC(C)=O.C=C=O",
      "barrier": 217,
      "error": 2,
      "type": "loss of ketene"
    },
    {
      "product": "C=C([CH-]/[O+]=C\\C)CC(C)=O",
      "barrier": 234,
      "error": 2,
      "type": "[1,4] hydrogen shift"
    },
    {
      "product": "C=COCC(=C)/C=C(\\C)O",
      "barrier": 273,
      "error": 2,
      "type": "[1,3] hydrogen shift"
    },
    {
      "product": "CC(=O)CC1=COCCC1",
      "barrier": 297,
      "error": 2
    }
  ]
}

---

{
  "reactant": "CCC1(C#CF)CC=N1",
  "reactions_kj_mol": [
    {
      "product": "C=C/N=C(/C#CF)CC",
      "barrier": 143,
      "error": 3,
      "type": "ring opening"
    },
    {
      "product": "C=C/N=C(\\C#CF)CC",
      "barrier": 148,
      "error": 3,
      "type": "ring opening"
    },
    {
      "product": "C#N.C=C(C#CF)CC",
      "barrier": 182,
      "error": 9,
      "type": "retro-[2+2] cycloaddition"
    }
  ]
}

---

{
  "reactant": "OC1C=COC1",
  "reactions_kj_mol": [
    {
      "product": "O=C[C@@H]1C[C@@H]1O",
      "barrier": 242,
      "error": 1,
      "type": "[1,3] shift of a group"
    },
    {
      "product": "O.c1ccoc1",
      "barrier": 244,
      "error": 1,
      "type": "loss of water"
    },
    {
      "product": "OC1C=CCO1",
      "barrier": 263,
      "error": 1,
      "type": "[1,3] shift of a group"
    },
    {
      "product": "C=COCC=O",
      "barrier": 270,
      "error": 2
    },
    {
      "product": "C/C(O)=C\\C=O",
      "barrier": 272,
      "error": 1
    },
    {
      "product": "CO/C=C\\C=O",
      "barrier": 290,
      "error": 1
    },
    {
      "product": "C1OC[C@H]2O[C@@H]12",
      "barrier": 337,
      "error": 1
    }
  ]
}

---

{
  "reactant": "CC(=S)[C@@H](O)[C@H](F)Br",
  "reactions_kj_mol": [
    {
      "product": "C[C@@H](S)C(=O)[C@H](F)Br",
      "barrier": 164,
      "error": 2
    },
    {
      "product": "C[C@@]1(S)O[C@H]1[C@H](F)Br",
      "barrier": 236,
      "error": 2
    },
    {
      "product": "C/C(S)=C(\\O)C(F)Br",
      "barrier": 257,
      "error": 2,
      "type": "[1,3] hydrogen shift"
    },
    {
      "product": "C=C(S)[C@@H](O)[C@H](F)Br",
      "barrier": 263,
      "error": 2,
      "type": "[1,3] hydrogen shift"
    },
    {
      "product": "Br.CC(=S)/C(O)=C/F",
      "barrier": 270,
      "error": 2,
      "type": "loss of hydrogen bromide"
    },
    {
      "product": "CC(=S)/C(O)=C\\Br.F",
      "barrier": 290,
      "error": 2,
      "type": "loss of hydrogen fluoride"
    },
    {
      "product": "CC(=S)/C=C(/F)Br.O",
      "barrier": 339,
      "error": 2,
      "type": "loss of water"
    },
    {
      "product": "CC=S.O=CC(F)Br",
      "barrier": 413,
      "error": 2
    }
  ]
}

---

{
  "reactant": "CCO[C@@H](C)CO[C@@H](C)O",
  "reactions_kj_mol": [
    {
      "product": "CC=O.CCOC(C)CO",
      "barrier": 207,
      "error": 2,
      "type": "loss of acetaldehyde"
    },
    {
      "product": "C=C.C[C@H](O)CO[C@@H](C)O",
      "barrier": 301,
      "error": 2,
      "type": "loss of ethylene"
    },
    {
      "product": "C/C=C\\OC(C)O.CCO",
      "barrier": 306,
      "error": 2,
      "type": "loss of ethanol"
    }
  ]
}

---

{
  "reactant": "C=C(C=N)CON=S",
  "reactions_kj_mol": [
    {
      "product": "C=C(C=N)CSN=O",
      "barrier": 127,
      "error": 2,
      "type": "[3,3] sigmatropic shift"
    },
    {
      "product": "C1=C2CON(C2)SN1",
      "barrier": 148,
      "error": 2
    },
    {
      "product": "[NH-]/C=C1\\CO[N+](=S)C1",
      "barrier": 161,
      "error": 3,
      "type": "ring closure (ring of 5)"
    },
    {
      "product": "C=C(C=N)C=O.N=S",
      "barrier": 173,
      "error": 3
    },
    {
      "product": "N=C=C1CONSC1",
      "barrier": 183,
      "error": 3
    }
  ]
}

---

{
  "reactant": "C=NBC(=C)N.CC(S)(Br)CS",
  "reactions_kj_mol": [
    {
      "product": "C=NBC(C)=[NH2+].CC([S-])(Br)CS",
      "barrier": 71,
      "error": 4,
      "type": "hydrogen transfer between molecules"
    },
    {
      "product": "C=NB[C@@H](N)CS[C@](C)(Br)CS",
      "barrier": 217,
      "error": 4,
      "type": "addition"
    }
  ]
}

---

{
  "reactant": "CC1C(N)=C1Cl.CCC(O)=C=S",
  "reactions_kj_mol": [
    {
      "product": "CC/C(O)=C(/[S-])[C@@]1(Cl)C(=[NH2+])[C@@H]1C",
      "barrier": 21,
      "error": 4,
      "type": "addition"
    }
  ]
}